Calculated reaction energies (electronic energies, gas phase; products apart; closed-shell steps only; machine-learned potential, ±3 kJ/mol)

C[C@@H]1OC[O:1][C@@:2]1(C)[NH2:3]>>CC(OC[OH:1])[C:2](C)=[NH:3]
broken O1–C2, N3–H4; formed O1–H4
ΔE = 34 kJ/mol

C[C@@H]1OC[O:1][C@:2]1(N)[CH3:3]>>CC(OC[OH:1])[C:2](N)=[CH2:3]
broken O1–C2, C3–H4; formed O1–H4
ΔE = 54 kJ/mol

C[C@@]1(N)OC[O:3][C@H:2]1[CH3:1]>>CC(N)(OC[OH:3])[CH:2]=[CH2:1]
broken C1–H4, C2–O3; formed O3–H4
ΔE = 63 kJ/mol

C[C@@H]1O[CH2:1][O:2][C@@:3]1(C)[NH2:4]>>CC(O[CH2:1][NH2:4])[C:3](C)=[O:2]
broken C1–O2, C3–N4; formed C1–N4
ΔE = 17 kJ/mol

C[C@@]1([NH2:2])OCO[C@H:1]1C>>CC1([NH3+:2])OCO[C-:1]1C
broken C1–H3; formed N2–H3
ΔE = 296 kJ/mol

C[C@@H]1OCO[C@@:1]1([CH3:2])[NH2:3]>>CC1OCO[C:1]1=[CH2:2].[NH3:3]
broken C1–N3, C2–H4; formed N3–H4
ΔE = 83 kJ/mol

---

C[C@@:1]1(CO)[O:2]C=N[C@H:3](ON)[O:4]1>>C[C:1](CO)=[O:4].NO/[CH:3]=N/C=[O:2]
broken C1–O2, C3–O4
ΔE = 49 kJ/mol

C[C@]1(CO)O[C@@H](O[NH2:3])N=[CH:2][O:1]1>>C[C@](CO)(O[C@@H]1N=[CH:2][NH:3]O1)[OH:1]
broken O1–C2, N3–H4; formed O1–H4, C2–N3
ΔE = -15 kJ/mol

C[C@]1(C[OH:1])O[C@@H](ON)[N:3]=[CH:2]O1>>C[C@@]12C[O:1][C@@H:2](O1)[NH:3][C@H](ON)O2
broken O1–H4; formed O1–C2, N3–H4
ΔE = -3 kJ/mol

C[C@@]1(CO)O[CH:1]=N[C@H:2]([O:3][NH2:4])O1>>CC1(CO)O[CH2:1]N=[CH:2]O1.[O:3]=[NH:4]
broken C2–O3, N4–H5; formed C1–H5
ΔE = 143 kJ/mol

---

CC[CH:1](/C=C(\C)NC)[CH2:2][Cl:3]>>CC[C:1](/C=C(\C)NC)=[CH2:2].[ClH:3]
broken C1–H4, C2–Cl3; formed Cl3–H4
ΔE = 67 kJ/mol

CCC(CCl)/[CH:1]=C(\C)[NH:2]C>>CCC(CCl)[CH2:1]/C(C)=[N:2]/C
broken N2–H3; formed C1–H3
ΔE = -16 kJ/mol

CN/[C:4](C)=C/[CH:3](CCl)[CH2:2][CH3:1]>>CN[CH:4](C)/C=[CH:3]\CCl.[CH2:1]=[CH2:2]
broken C1–H5, C2–C3; formed C4–H5
ΔE = 142 kJ/mol

---

C[N:1]1[C@@H]2CC[C@@]21O[C:2]#CCl>>C[N+:1]12C3CCC31O/[C:2]2=[C-]/Cl
formed N1–C2
ΔE = 150 kJ/mol

ClC#CO[C@]12CC[C@H:3]1[N:2]2[CH3:1]>>ClC#COC1([N:2]=[CH2:1])CC[CH2:3]1
broken C1–H4, N2–C3; formed C3–H4
ΔE = -94 kJ/mol

---

OC/[CH:4]=C1\CSO[CH:3]1[O:2][CH3:1]>>OC[CH2:4]C1=[CH:3]OSC1.[CH2:1]=[O:2]
broken C1–H5, O2–C3; formed C4–H5
ΔE = 51 kJ/mol

COC1OS[CH2:1]/C1=C\[CH2:2][OH:3]>>COC1OS[CH:1]=C1C=[CH2:2].[OH2:3]
broken C1–H4, C2–O3; formed O3–H4
ΔE = 14 kJ/mol

CO[CH:1]1/C(=C/CO)C[S:3][O:2]1>>CO[C:1]/C(=C/CO)C[SH:3]=[O:2]
broken C1–O2, C1–H4; formed S3–H4
ΔE = 271 kJ/mol

COC1/C(=C/CO)[CH2:3][S:2][O:1]1>>COC(/C(=C/CO)[CH:3]=[S:2])[OH:1]
broken O1–S2, C3–H4; formed O1–H4
ΔE = -21 kJ/mol

COC1OSC/C1=[CH:1]\[CH2:2][OH:3]>>COC1OSCC1=[C:1]=[CH2:2].[OH2:3]
broken C1–H4, C2–O3; formed O3–H4
ΔE = 94 kJ/mol

---

CC1C/C(=C\Br)[N:1]1[CH3:2]>>CC1C/C(=C\Br)[NH+:1]1[CH2-:2]
broken C2–H3; formed N1–H3
ΔE = 275 kJ/mol